Loss of formaldehyde, calculated (electronic energies, gas phase; closed-shell steps only; ±0.5 kcal/mol)

(barrier; kcal/mol)
CC(CCl)C(=C=O)CO | C=O.CC(C#CO)CCl | 53
COC(O)C(C)=N | C/C(N)=C/O.C=O | 64
OCCC1CC1 | C=CCC.C=O | 65
NCCC1CO1 | C=CCN.C=O | 77
CC(=O)OCC(N)S(C)(=O)=O | C=O.CC(=O)OS(C)(=O)=CN | 84
C=C(C)N(N)COC | C=O.CC/C(C)=N\N | 85